Loss of formaldehyde: 17 computed examples (electronic energies, gas phase; products apart, ions in contact; closed-shell steps only; from a machine-learned potential)

(reaction energy, barrier; kcal/mol)
OCC(S)C#CF>>C=O.FC=C=CS  +5.6 ± 0.5  43.6 ± 0.5
CC(=O)C(F)(CO)C(F)=S>>C=O.CC(=O)/C(F)=C(\F)S  +29.5 ± 0.7  43.8 ± 0.7
C[C@@H]1[C@]2(Br)CON[C@]12C>>C/C=C(/Br)C(C)=N.C=O  -16.6 ± 0.7  44.0 ± 0.7
BCC(=C)N(C)OC>>BCC(=C)NC.C=O  -19.4 ± 0.6  47.3 ± 2.1
C/C=N/C(CO)(CF)OC>>C=O.CC/N=C(\CO)CF  +18.6 ± 0.7  48.4 ± 0.7
CC#CN(N)CO>>C=O.CC#CNN  +20.5 ± 0.5  50.0 ± 0.5
COCC#CC(C)CCN>>C=C=CC(C)CCN.C=O  +10.0 ± 0.7  50.5 ± 0.8
C=C(N)C(Cl)(OC)SSCC>>C=O.CCSS/C(Cl)=C(\C)N  +6.2 ± 0.8  53.9 ± 0.8
CN(CCO)N=O>>C=O.[CH2-]/[N+](C)=N\O  +46.4 ± 0.5  54.3 ± 0.5
CCC(=O)C(=C=CF)OC>>C=O.CCC(=O)C#CCF  +13.9 ± 0.7  54.5 ± 0.7
COC1C=CC1(C)C>>C=O.CC1(C)C=CC1  +11.2 ± 0.3  54.8 ± 0.3
COC1C(C)=C(Br)C1(C)C>>C=O.CC1=CC(C)(C)C1Br  +12.9 ± 0.7  56.9 ± 0.7
COCOC(C)=[OH+]>>C=O.COC(C)=[OH+]  +8.5 ± 0.3  64.9 ± 0.3
CC(=O)OCN(C)N=O>>C=O.CC(=O)N(C)N=O  +22.4 ± 0.6  66.0 ± 0.6
COP(C)SCCl>>C=O.CPSCCl  +33.0 ± 0.5  72.2 ± 0.5
CCC(C)COC>>C=O.CCC(C)C  +8.8 ± 0.3  88.2 ± 2.0
C#CCC(N)C(C)(C)CO>>C#CCC(N)C(C)C.C=O  +19.2 ± 0.7  92.0 ± 0.7